Isomers by computed energy, kcal/mol (gas phase, no zero-point energy; best shapes found; ±0.6 kcal/mol)

CC(O)C1=NCC=N1  0
CCc1nccn1O  26
C=CC1=NCCN1O  43
C/C=C1\N=CCN1O  45
C/C=N\C(=C/C)N=O  60
C/C=C1\[N-]CC=[N+]1O  82

---

C=C(/C(F)=N\C)C(C)O  0
C=N/C(F)=C(\C)C(C)O  1
C=C1[C@@H](C)O[C@@]1(F)NC  6

---

CC(C)C/C(O)=C1/CNC1=S  0
CC(C)CC(=O)C1=C([S-])[NH2+]C1  13
CC(C)C/C(O)=C1/CN=C1S  13

---

O=c1occcc1NO  0
O=C=C(/C=C/C=O)NO  35
O=C1ON[C@@H]1[C@@H]1C=CO1  46
O=C1/C(=N\O)[C@@H]2OC[C@H]12  50
O=C/C(=N/O)C1C=CO1  51
O=C=C(NO)C1C=CO1  65

---

CC(C)(F)SSN  0
CSC(C)(F)SN  10
CNSC(C)(F)S  17

---

C[C@@H]1C=NSC[C@H]1C  0
C=CCS/N=C/CC  22
C=CCSN/C=C\C  25
C/C=C\[N-][S+]1CC1C  57